Loss of water: 5 computed examples (electronic energies, gas phase; products apart; closed-shell steps only; from a machine-learned potential, ±0.03 eV)

(reaction energy, barrier; eV)
CN[C@@](O)(S)[C@H](O)[SiH2]C>>CNC(=S)C(O)[SiH2]C.O  -0.41  1.59
C[C@@H]1N[C@H](O)C2=NCCN21>>CC1N=CC2=NCCN21.O  0.28  2.31
CCC(O)(O)[C@@H]1N[C@H]1N>>C/C=C(\O)[C@@H]1N[C@H]1N.O  0.72  2.82
N=CCC(O)F>>N=C/C=C\F.O  0.85  3.22
C/C(CF)=N/CCCO>>C=CC/N=C(/C)CF.O  0.67  3.23